Calculated reactions, lowest barriers found (electronic energies, gas phase; reactants and products apart; closed-shell steps only)

**C=C1OC(F)O1.O=CC1=CCP1**

| product | barrier (kcal/mol) | reaction energy (kcal/mol) |
|---|---|---|
| O=C=C1PC[C@@H]1C[C@H]1O[C@@H](F)O1 | 40.0 ± 2.2 | -26.2 ± 0.8 |
| C=C1OC(F)(C2CP/C2=C/O)O1 | 48.2 ± 0.8 | -23.2 ± 0.8 |


**CC1(P)SC1=O**

| product | barrier (kcal/mol) | reaction energy (kcal/mol) |
|---|---|---|
| CC(P)=S.[C-]#[O+] | 30.3 ± 0.4 | 1.4 ± 0.4 |
| CC(=S)C(=O)P | 35.5 ± 0.4 | -1.0 ± 0.4 |
| CC(=P)C(=O)S | 36.3 ± 2.0 | -7.5 ± 0.4 |
| CC(=P)C(O)=S | 40.4 ± 0.4 | -3.0 ± 0.4 |
| C=C(P)C(=O)S | 43.1 ± 2.0 | -4.7 ± 0.4 |
| CC1(S)PC1=O | 48.8 ± 0.5 | 12.1 ± 0.4 |
| C=C(P)C(O)=S | 50.1 ± 0.4 | -2.6 ± 0.4 |
| CC(=O)C(P)=S | 50.7 ± 0.4 | -3.0 ± 0.4 |
| CC(=P)SC=O | 60.2 ± 0.4 | -1.4 ± 0.4 |


**CC(=O)ON1C=CCC1**

| product | barrier (kcal/mol) | reaction energy (kcal/mol) |
|---|---|---|
| CC(=O)OC1C=NCC1 | 24.7 ± 0.6 | -39.1 ± 0.6 |
| C1=CCCN=1.CC(=O)O | 55.9 ± 2.1 | 41.8 ± 2.1 |
| C=C/C=N\COC(C)=O | 60.4 ± 0.7 | -20.1 ± 0.6 |
| C[C@@]1(O)ON2CC=C[C@@H]21 | 62.3 ± 0.7 | 17.4 ± 0.6 |
| C[C@@H]1O[C@H]2C=CCN2O1 | 69.2 ± 0.7 | 13.7 ± 0.6 |


**C=CC([O-])(C#CC)C=C**

| product | barrier (kcal/mol) | reaction energy (kcal/mol) |
|---|---|---|
| [CH-]=CC(O)(C#CC)C=C | 20.5 ± 0.4 | 19.4 ± 0.4 |
| C=CC(O)(C#C[CH2-])C=C | 29.9 ± 0.4 | 3.8 ± 0.4 |
| C=[C-]C(O)(C#CC)C=C | 37.2 ± 0.4 | 22.4 ± 0.4 |
| C=CC1(C#CC)[CH-]CO1 | 54.2 ± 0.4 | 42.8 ± 0.4 |


**COC(C=O)SC**

| product | barrier (kcal/mol) | reaction energy (kcal/mol) |
|---|---|---|
| C=S.CO/C=C/O | 44.5 ± 0.5 | 36.6 ± 0.5 |
| C=O.CS/C=C/O | 58.0 ± 0.5 | 17.1 ± 0.5 |
| CO/C(=C/O)SC | 70.2 ± 0.5 | 4.0 ± 0.5 |
| CO.[C-]#[O+].[CH]SC | 72.5 ± 0.5 | 62.1 ± 0.5 |


**CC[C@@]1(Cl)OCC[C@]1(Cl)CO**

| product | barrier (kcal/mol) | reaction energy (kcal/mol) |
|---|---|---|
| C/C=C1\OCCC1(Cl)CO.Cl | 27.2 ± 0.8 | 17.5 ± 0.8 |
| C/C=C1/OCCC1(Cl)CO.Cl | 35.8 ± 0.8 | 20.5 ± 0.8 |
| C/C=C(\Cl)C(Cl)(CO)CCO | 78.3 ± 0.8 | 16.2 ± 0.8 |
| C=C[C@](Cl)(CO)[C@@](O)(Cl)CC | 90.1 ± 0.8 | 12.8 ± 0.8 |


**C=C(C)/C(CN)=C(/C)C#CO**

| product | barrier (kcal/mol) | reaction energy (kcal/mol) |
|---|---|---|
| CC1=C=C(O)CC(C)=C1CN | 29.3 ± 0.8 | -9.9 ± 0.8 |
| C=C(C)/C(CN)=C(/C)C=C=O | 60.6 ± 0.8 | -31.1 ± 0.8 |
| CC(C)=C1[C@@H](N)[C@]1(C)C#CO | 61.6 ± 2.1 | 15.2 ± 0.8 |


**FCOC1=C=CNC(Cl)O1**

| product | barrier (kcal/mol) | reaction energy (kcal/mol) |
|---|---|---|
| [O-]C(=C=C/[NH+]=C/Cl)OCF | 18.3 ± 0.7 | 8.4 ± 0.8 |
| Cl.FCOC1=C=CN=CO1 | 21.6 ± 0.7 | 5.3 ± 0.7 |
| N=CC#COCF.O=CCl | 28.9 ± 0.8 | 7.5 ± 0.7 |


**CN[C@@H](CO)[C@@]1(C)CCO1**

| product | barrier (kcal/mol) | reaction energy (kcal/mol) |
|---|---|---|
| C=C(CCO)C(CO)NC | 60.4 ± 0.7 | -4.1 ± 0.7 |
| C=C(C)C(CO)NC.C=O | 61.7 ± 0.7 | 13.9 ± 0.7 |
| C=C.CNC(CO)C(C)=O | 67.9 ± 0.7 | 2.8 ± 0.7 |
| C=C[C@@](C)(O)[C@H](CO)NC | 96.7 ± 0.7 | -6.4 ± 0.7 |
| C=O.CNCC1(C)CCO1 | 97.5 ± 0.7 | 19.6 ± 0.7 |


**C[C@@]1(CN)COC[C@@]1(C)N**

| product | barrier (kcal/mol) | reaction energy (kcal/mol) |
|---|---|---|
| C.CC1(CN)COCC1=N | 87.4 ± 2.1 | 11.8 ± 0.7 |
| CC(C)(N)C(C)(C=O)CN | 91.2 ± 2.1 | -5.0 ± 0.7 |
| CC(N)(C=O)C(C)(C)CN | 92.5 ± 2.1 | -2.9 ± 0.7 |
| C=C(N)COCC(C)CN | 94.5 ± 0.7 | 12.6 ± 0.7 |
| CC(=N)COCC(C)CN | 95.9 ± 0.7 | 10.8 ± 0.7 |


**N#C[CH-]C1CC1**

| product | barrier (kcal/mol) | reaction energy (kcal/mol) |
|---|---|---|
| [CH2-]C/C=C/C#N | 14.5 ± 0.4 | 13.9 ± 0.4 |
| C=CC[CH-]C#N | 38.0 ± 0.5 | -5.8 ± 0.4 |
| N#CCC1[CH-]C1 | 47.6 ± 0.4 | 24.5 ± 0.4 |
| N#CC[C-]1CC1 | 63.7 ± 0.4 | 22.2 ± 0.4 |


**BNO[C@@H](C)[C@@](C)(N)OC**

| product | barrier (kcal/mol) | reaction energy (kcal/mol) |
|---|---|---|
| BNOC(C)C(C)=N.CO | 55.2 ± 0.7 | 13.6 ± 0.7 |